Lowest calculated barriers found (gas phase, electronic energies; relative to separate molecules; products apart, ions in contact; closed-shell steps only)

{
 "reactant": "C[C@]1(O)C[C@H](C=N)[C@@H]1O",
 "reactions_kcal_mol": [
  {
   "product": "CC(O)(C=O)C/C=C\\N",
   "barrier": 20.9,
   "reaction_energy": -10.7,
   "error": 0.6
  }
 ]
}

{
 "reactant": "BrSC1C=C1.C/N=C1/CNO1",
 "reactions_kcal_mol": [
  {
   "product": "C=N[C@]1([C@H]2C[C@@H]2SBr)CNO1",
   "barrier": 26.4,
   "reaction_energy": -43.7,
   "error": 0.8,
   "type": "addition"
  }
 ]
}

{
 "reactant": "C=C1O[C@H](C)[SiH2][C@@]1(C#N)N=O",
 "reactions_kcal_mol": [
  {
   "product": "C=C[SiH2]C(C#N)(N=O)C(C)=O",
   "barrier": 43.5,
   "reaction_energy": -6.8,
   "error": 0.8
  },
  {
   "product": "C#COC(C)[SiH2]/C(C#N)=N/O",
   "barrier": 54.3,
   "reaction_energy": 24.0,
   "error": 0.8
  },
  {
   "product": "C=C[SiH2]C(C#N)(N=O)C(=C)O",
   "barrier": 61.5,
   "reaction_energy": 4.9,
   "error": 0.8
  },
  {
   "product": "C#COC(C)[SiH2]C(=C=N)N=O",
   "barrier": 65.7,
   "reaction_energy": 50.2,
   "error": 0.9
  },
  {
   "product": "C=C1[OH+][C@H](C)[SiH-][C@@]1(C#N)N=O",
   "barrier": 69.0,
   "reaction_energy": 59.2,
   "error": 0.8,
   "type": "hydrogen shift"
  },
  {
   "product": "CC1=[O+][C-](C)[SiH2]C1(C#N)N=O",
   "barrier": 75.2,
   "reaction_energy": 37.1,
   "error": 2.1,
   "type": "[1,4] hydrogen shift"
  }
 ]
}

{
 "reactant": "CC1(C)CN(OS)C(=S)O1",
 "reactions_kcal_mol": [
  {
   "product": "CC1(C)CN=C(S[SH]=O)O1",
   "barrier": 15.0,
   "reaction_energy": -28.2,
   "error": 0.7,
   "type": "[2,3] sigmatropic shift"
  },
  {
   "product": "CC1(C)CN2OSC2(S)O1",
   "barrier": 35.8,
   "reaction_energy": 21.6,
   "error": 0.7
  },
  {
   "product": "C=C(C)CN(OS)C(O)=S",
   "barrier": 64.0,
   "reaction_energy": 10.6,
   "error": 0.7
  }
 ]
}

{
 "reactant": "COC(OC)=C(F)OCN",
 "reactions_kcal_mol": [
  {
   "product": "C=N.COC(OC)C(=O)F",
   "barrier": 28.7,
   "reaction_energy": -6.0,
   "error": 0.7
  },
  {
   "product": "COC(CN)(OC)C(=O)F",
   "barrier": 43.4,
   "reaction_energy": -31.4,
   "error": 0.8,
   "type": "[1,3] shift of a group"
  },
  {
   "product": "C=N.COC(OC)=C(O)F",
   "barrier": 45.9,
   "reaction_energy": 19.9,
   "error": 0.8
  }
 ]
}

{
 "reactant": "CC(C)(O)C(C)(O)CNO",
 "reactions_kcal_mol": [
  {
   "product": "C=N.CC(=O)C(C)(C)O.O",
   "barrier": 50.6,
   "reaction_energy": -11.2,
   "error": 0.7
  },
  {
   "product": "CC(C)(O)C(C)(O)C=N.O",
   "barrier": 61.9,
   "reaction_energy": -24.8,
   "error": 0.7,
   "type": "loss of water"
  },
  {
   "product": "C=C(CNO)C(C)(C)O.O",
   "barrier": 73.7,
   "reaction_energy": 16.4,
   "error": 0.7,
   "type": "loss of water"
  },
  {
   "product": "C.CC(=O)C(C)(O)CNO",
   "barrier": 89.7,
   "reaction_energy": 7.8,
   "error": 0.7,
   "type": "loss of methane"
  }
 ]
}

{
 "reactant": "COCC(CO)CC(F)F",
 "reactions_kcal_mol": [
  {
   "product": "C=C(COC)CC(F)F.O",
   "barrier": 71.1,
   "reaction_energy": 11.8,
   "error": 0.7,
   "type": "loss of water"
  },
  {
   "product": "C=O.COCCCC(F)F",
   "barrier": 94.0,
   "reaction_energy": 19.5,
   "error": 0.7,
   "type": "loss of formaldehyde"
  },
  {
   "product": "COC[C@H](CO)[C@@H](F)CF",
   "barrier": 104.4,
   "reaction_energy": 8.8,
   "error": 0.7
  }
 ]
}

{
 "reactant": "OCC(Cl)CB(O)O",
 "reactions_kcal_mol": [
  {
   "product": "O.OB1CC(Cl)CO1",
   "barrier": 26.4,
   "reaction_energy": 5.7,
   "error": 0.6,
   "type": "loss of water"
  },
  {
   "product": "C=CCO.OB(O)Cl",
   "barrier": 34.5,
   "reaction_energy": 1.8,
   "error": 0.6
  },
  {
   "product": "Cl.OC/C=C/B(O)O",
   "barrier": 48.4,
   "reaction_energy": 17.1,
   "error": 0.6,
   "type": "loss of hydrogen chloride"
  },
  {
   "product": "CC(Cl)COB(O)O",
   "barrier": 56.6,
   "reaction_energy": -27.6,
   "error": 0.6
  },
  {
   "product": "C=C(Cl)CB(O)O.O",
   "barrier": 76.6,
   "reaction_energy": 11.8,
   "error": 0.6,
   "type": "loss of water"
  }
 ]
}

{
 "reactant": "CC(=O)CC(CO)CO",
 "reactions_kcal_mol": [
  {
   "product": "C[C@]1(O)C[C@H](CO)CO1",
   "barrier": 38.0,
   "reaction_energy": -4.6,
   "error": 0.4
  },
  {
   "product": "C=C(CO)CC(C)=O.O",
   "barrier": 69.7,
   "reaction_energy": 11.8,
   "error": 0.4,
   "type": "loss of water"
  },
  {
   "product": "C=C(O)CC(CO)CO",
   "barrier": 71.3,
   "reaction_energy": 12.5,
   "error": 0.4,
   "type": "[1,3] hydrogen shift"
  },
  {
   "product": "C/C(O)=C/C(CO)CO",
   "barrier": 72.3,
   "reaction_energy": 11.3,
   "error": 0.4,
   "type": "[1,3] hydrogen shift"
  },
  {
   "product": "C.O=C1CC(CO)CO1",
   "barrier": 73.7,
   "reaction_energy": -3.9,
   "error": 0.4,
   "type": "loss of methane"
  },
  {
   "product": "CC(=O)OCC(C)CO",
   "barrier": 81.6,
   "reaction_energy": -11.1,
   "error": 0.4
  },
  {
   "product": "C=C(CO)CO.C[C]O",
   "barrier": 88.2,
   "reaction_energy": 82.2,
   "error": 0.4
  },
  {
   "product": "C=O.CC(=O)CCCO",
   "barrier": 97.2,
   "reaction_energy": 20.3,
   "error": 0.4,
   "type": "loss of formaldehyde"
  },
  {
   "product": "CC(=O)CCC(O)CO",
   "barrier": 98.6,
   "reaction_energy": -3.4,
   "error": 0.4
  }
 ]
}

{
 "reactant": "CCC/C(CC)=C(/C)F",
 "reactions_kcal_mol": [
  {
   "product": "C=C=C(CC)CCC.F",
   "barrier": 71.0,
   "reaction_energy": 26.9,
   "error": 0.6,
   "type": "loss of hydrogen fluoride"
  }
 ]
}

{
 "reactant": "O[C@@H]1O[C@@H](C#CF)O1",
 "reactions_kcal_mol": [
  {
   "product": "O=CC#CF.O=CO",
   "barrier": 30.2,
   "reaction_energy": -12.2,
   "error": 0.6,
   "type": "retro-[2+2] cycloaddition"
  },
  {
   "product": "O=C(O)OC=C=CF",
   "barrier": 62.5,
   "reaction_energy": -47.4,
   "error": 0.7
  }
 ]
}

{
 "reactant": "CC(=O)[C@H](C)CO[C@@H](N)Br",
 "reactions_kcal_mol": [
  {
   "product": "CC(=O)C(C)COC=[NH2+].[Br-]",
   "barrier": 11.7,
   "reaction_energy": 5.8,
   "error": 0.8,
   "type": "dissociation"
  },
  {
   "product": "CC(=O)C(C)CBr.NC=O",
   "barrier": 48.5,
   "reaction_energy": -5.7,
   "error": 0.7
  },
  {
   "product": "CC(=O)C(C)CO.N=CBr",
   "barrier": 63.5,
   "reaction_energy": 17.2,
   "error": 0.7
  },
  {
   "product": "C=C(O)[C@H](C)CO[C@@H](N)Br",
   "barrier": 72.3,
   "reaction_energy": 11.3,
   "error": 0.7,
   "type": "[1,3] hydrogen shift"
  },
  {
   "product": "C=C=O.CCCOC(N)Br",
   "barrier": 91.5,
   "reaction_energy": 31.3,
   "error": 0.7,
   "type": "loss of ketene"
  },
  {
   "product": "CCCOC(N)(Br)C(C)=O",
   "barrier": 94.8,
   "reaction_energy": 2.2,
   "error": 0.7
  }
 ]
}